Lowest calculated barriers found (gas phase, electronic energies; reactants and products apart; closed-shell steps only; from a machine-learned potential)

FC1(F)NO1.NC1COC1=S
* N[C@H]1CO[C@]12OC(F)(F)NS2, barrier 147 ± 9 kJ/mol   energy change -251 ± 3 kJ/mol
* NC1CONC(F)(F)OC1=S, barrier 169 ± 9 kJ/mol   energy change -150 ± 3 kJ/mol
C=C=C(C=C)OCC
* C=C1CC=C1OCC, barrier 150 ± 1 kJ/mol   energy change -32 ± 1 kJ/mol  (ring closure (ring of 4))
* C#C/C(=C\C)OCC, barrier 195 ± 1 kJ/mol   energy change 1 ± 1 kJ/mol  ([1,5] hydrogen shift)
* C=C.C=CC(=O)C=C, barrier 202 ± 1 kJ/mol   energy change -16 ± 1 kJ/mol  (loss of ethylene)
* C=CC#CC.CC=O, barrier 215 ± 1 kJ/mol   energy change 18 ± 1 kJ/mol  (loss of acetaldehyde)
* C=C.C=C=C(O)C=C, barrier 293 ± 1 kJ/mol   energy change 80 ± 1 kJ/mol  (loss of ethylene)
* C#C.CC#COCC, barrier 318 ± 1 kJ/mol   energy change 207 ± 1 kJ/mol  (loss of acetylene)
C/N=C(\F)[C@H]1[C@H]2C[C@@]12C
* CN/C(F)=C\C1C=C1C, barrier 228 ± 3 kJ/mol   energy change 66 ± 3 kJ/mol
* CN/C(F)=C\C1(C)C=C1, barrier 238 ± 3 kJ/mol   energy change 83 ± 3 kJ/mol
* C=N/C(F)=C/[C@H]1C[C@@H]1C, barrier 318 ± 3 kJ/mol   energy change -54 ± 3 kJ/mol
* C=CC/C=C\C(F)=N\C, barrier 352 ± 3 kJ/mol   energy change -90 ± 3 kJ/mol
C[C@H]1C[SiH2][C@@]1(Cl)Br
* C[C@H]1C[Si@@H](Br)[C@H]1Cl, barrier 179 ± 2 kJ/mol   energy change -153 ± 2 kJ/mol
* CC1=C(Br)[SiH2]C1.Cl, barrier 226 ± 2 kJ/mol   energy change 48 ± 2 kJ/mol  (loss of hydrogen chloride)
* C[C@H](Cl)[C@]1(Br)C[SiH2]1, barrier 302 ± 2 kJ/mol   energy change 55 ± 2 kJ/mol
CPN(C=C=O)/N=C\Cl
* C/P=[N+](\C=C\[O-])/N=C\Cl, barrier 87 ± 3 kJ/mol   energy change 17 ± 3 kJ/mol  ([1,4] hydrogen shift)
* CP1[OH+][C-]=CN1/N=C\Cl, barrier 220 ± 9 kJ/mol   energy change 167 ± 3 kJ/mol
* CPN(C=C=O)N[C]Cl, barrier 304 ± 3 kJ/mol   energy change 129 ± 3 kJ/mol  ([1,2] hydrogen shift)
C/N=C1/OC1=O.C=C1C=[NH+][BH2-]C1
* C=N[C@]1([C@@]2(C)C=[NH+][BH2-]C2)OC1=O, barrier 141 ± 4 kJ/mol   energy change -132 ± 4 kJ/mol  (addition)
CC#CC1=CCNCC1
* C=C/C(C#CC)=C\CN, barrier 280 ± 3 kJ/mol   energy change 57 ± 3 kJ/mol
* C=C=C=C1CCNCC1, barrier 303 ± 3 kJ/mol   energy change 47 ± 3 kJ/mol  ([1,5] hydrogen shift)
* C=NC/C=C(\C)C#CC, barrier 457 ± 3 kJ/mol   energy change 73 ± 3 kJ/mol
CC(C)(N)/C=C(/C#N)CO
* C=C(C)/C=C(/C#N)CO.N, barrier 289 ± 3 kJ/mol   energy change 63 ± 3 kJ/mol  (loss of ammonia)
* C=O.CC(C)(N)/C=C/C#N, barrier 362 ± 9 kJ/mol   energy change 70 ± 3 kJ/mol  (loss of formaldehyde)
* C[C@]1(N)C[C@H]1C(=C=N)CO, barrier 388 ± 3 kJ/mol   energy change 118 ± 3 kJ/mol